Isomers, calculated energies in kcal/mol (electronic energies, gas phase; best shapes found; machine-learned potential)

C=C1CNC(CCl)S1  0.0
CC(=S)CC(=N)CCl  2.2 ± 0.6
C=C(C)SC(=N)CCl  6.1 ± 0.6
CC(C)=[S+]/C([NH-])=C/Cl  50.7 ± 2.1

CO[C@H](O)[C@H](C)C=O  0.0
CO/C(O)=C(\C)CO  9.8 ± 0.3
C=C(CO)C(O)OC  14.3 ± 0.3
CO[C@H](O)[C@@]1(C)CO1  19.9 ± 0.3

C=C/C(F)=[N+](\[O-])C(N)(N)N  0.0
CC1=C(F)N(C(N)(N)N)O1  13.8 ± 0.7
C=C=C(F)N(O)C(N)(N)N  20.0 ± 0.7

CC(C)=C1C(=S)SC1(C)Cl  0.0
C[C@H]1CS[C@](C)(Cl)C1=C=S  3.4 ± 0.7
C=C(C)C(=C=S)C(C)(S)Cl  23.0 ± 0.7